Easiest reactions found, calculated (gas phase, no zero-point energy; products apart; closed-shell steps only; machine-learned potential)

Start: CCC1OCO/C1=N\N
  CCC(OC)C(=O)N=N   energy change 17.9 ± 0.6 kcal/mol, barrier 66.4 ± 2.1 kcal/mol
  C/C=C/C(=N/N)OCO   energy change 9.3 ± 0.6 kcal/mol, barrier 71.8 ± 0.6 kcal/mol
  C=C.NNC1=COCO1   energy change 49.3 ± 0.6 kcal/mol, barrier 71.9 ± 0.6 kcal/mol  (loss of ethylene)
  CCC1=C(NN)OCO1   energy change 18.3 ± 0.6 kcal/mol, barrier 84.4 ± 0.6 kcal/mol  ([1,3] hydrogen shift)
  CCC(=O)/C(=N/N)OC   energy change 1.5 ± 0.6 kcal/mol, barrier 92.8 ± 2.1 kcal/mol

---

Start: C[C@@H]1NCN[C@H](N)C1=O
  C=N[C@H](N)C(=O)[C@H](C)N   energy change 10.7 ± 0.6 kcal/mol, barrier 61.6 ± 0.6 kcal/mol
  CC(NCN)C(=O)C=N   energy change 14.1 ± 0.6 kcal/mol, barrier 68.4 ± 0.6 kcal/mol
  CC(NC=N)/C(O)=C\N   energy change 10.4 ± 0.7 kcal/mol, barrier 69.3 ± 0.6 kcal/mol
  C=CC(=O)C(N)NCN   energy change 14.5 ± 0.6 kcal/mol, barrier 75.8 ± 0.6 kcal/mol
  CC1=C(O)C(N)NCN1   energy change 5.0 ± 0.6 kcal/mol, barrier 80.6 ± 0.6 kcal/mol  ([1,3] hydrogen shift)